Calculated relative energies of isomers, kcal/mol (electronic energies, gas phase; best shapes found; ±0.6 kcal/mol)

CC(F)C1=CCC1=C=O  0.0
C=CC(=C=C=O)C(C)F  0.4
O=C=C1CC[C@@]12C[C@H]2F  11.3
C[C@@H](F)[C@@]12C=C[C@@H]1C2=O  21.4
CC(F)C1=CC=C1C=O  27.2